Easiest reactions found, calculated (gas phase, electronic energies; reactants and products apart; from a machine-learned potential)

reaction, barrier, reaction energy (kJ/mol)
N=C=C1O[C@]2(O)C=C[C@]12N >> N=C=C1OC(O)=CC=C1N  101 ± 9  -165 ± 3
N=C=C1O[C@]2(O)C=C[C@]12N >> N=C=C1O[C@H]2C=C(O)[C@@]12N  149 ± 9  +1 ± 3
N=C=C1O[C@]2(O)C=C[C@]12N >> N=Cc1oc(=O)ccc1N  165 ± 3  -350 ± 3
BC(N)=C=CCC#CCS >> NC1=C=CCC([C-]2C[SH+]2)B1  208 ± 3  +172 ± 3
BC(N)=C=CCC#CCS >> [BH2-]=C(N)/C=C/CC#CC=[SH+]  217 ± 3  +49 ± 9
BC(N)=C=CCC#CCS >> BC(=N)/C=C/CC#CCS  229 ± 3  -36 ± 3
FC1(N=C=S)CC=N1 >> N#CSC1CC(F)=N1  143 ± 2  +8 ± 2
FC1(N=C=S)CC=N1 >> C=C/N=C(/F)N=C=S  149 ± 2  -40 ± 2
FC1(N=C=S)CC=N1 >> FC1=NC(=S)N=CC1  266 ± 3  -57 ± 2
FC1(N=C=S)CC=N1 >> [C-]#[N+]C(C)(F)N=C=S  319 ± 2  -11 ± 2
BSC(N)S.CBNC >> BSC(S)NB(C)NC.[H][H]  167 ± 3  -70 ± 3
BSC(N)S.CBNC >> BSC(N)SBNC.C  182 ± 3  -69 ± 3